Computed reactions, easiest found (gas phase, electronic energies; products apart; machine-learned potential, ±0.7 kcal/mol)

product, barrier, reaction energy (kcal/mol)

CCC(=O)/C(=C/N)N1CS1
CCC(=O)/C(C=N)=N/CS	8.7	-9.9
CCC(=O)/C(C=N)=N\CS	46.3	-7.2
CCC(=O)/C(C=N)=N\SC	61.8	-9.0
C/C=C(\[O-])C(C=[NH2+])N1CS1	75.8	41.4  ([1,3] hydrogen shift)
C=C.NCC(=C=O)N1CS1	83.5	48.5  (loss of ethylene)